Lowest calculated barriers found (electronic energies, gas phase; products apart, ions in contact; closed-shell steps only; from a machine-learned potential)

**C[BH-](Cl)C(N)=[NH2+]**

| product | barrier (kcal/mol) | reaction energy (kcal/mol) |
|---|---|---|
| CB(Cl)C(N)N | 21.5 ± 0.4 | 9.8 ± 0.4 |
| CC1(N)[NH2+][BH-]1Cl | 34.5 ± 0.4 | 9.2 ± 0.4 |
| C.N=C(N)BCl | 46.6 ± 0.5 | 24.6 ± 0.4 |
| CBC(N)=[NH2+].[Cl-] | 51.1 ± 0.4 | 29.0 ± 0.5 |
| C[BH-](Cl)C(=N)[NH3+] | 54.3 ± 0.4 | 26.3 ± 0.4 |
| C=[B-](Cl)C(N)=[NH2+].[H][H] | 89.6 ± 0.4 | 39.5 ± 0.4 |

**COC1([SiH2]C)CC1**

| product | barrier (kcal/mol) | reaction energy (kcal/mol) |
|---|---|---|
| CO[SiH](C)C1CC1 | 62.3 ± 0.5 | -42.2 ± 0.5 |
| C=CC(OC)[SiH2]C | 66.5 ± 0.5 | -4.7 ± 0.5 |
| C/C=C(/OC)[SiH2]C | 67.6 ± 2.1 | -10.8 ± 0.5 |
| C=C(COC)[SiH2]C | 76.6 ± 2.1 | -7.8 ± 0.5 |
| C=[O+][C-](CC)[SiH2]C | 77.9 ± 2.1 | 33.2 ± 0.5 |
| CO.C[SiH2]C1=CC1 | 78.6 ± 0.5 | 34.6 ± 0.5 |